Loss of hydrogen bromide, calculated barrier and reaction energy (electronic energies, gas phase; products apart; closed-shell steps only; ±2 kJ/mol)

barrier, reaction energy in kJ/mol
- F[C@]1(Br)N[C@H]2NC[C@H](Cl)[C@H]21 → Br.FC1=N[C@H]2NC[C@H](Cl)[C@@H]12: 97, +74
- CCONP(O)Br → Br.CCONP=O: 124, +100
- O=P(O)(O)OCC(O)Br → Br.O=CCOP(=O)(O)O: 157, +50
- CCNSC(Br)CC → Br.C/C=C/SNCC: 172, +82
- O[C@H]1CO[C@@]1(Cl)Br → Br.O=CCO[C]Cl: 210, +192
- N=NC1=CNC1Br → Br.N=NC1=CN=C1: 224, +229
- O[C@H]1CO[C@@]1(Cl)Br → Br.O=C1COC1Cl: 252, +44
- F[C@H]1C=COC[C@H]1Br → Br.FC1C=COC=C1: 267, +58
- C=C(Br)CSP → Br.C#CCSP: 283, +143
- C=C(Br)[C@H]1C=C[C@H]1Cl → Br.C#C[C@H]1C=C[C@H]1Cl: 290, +141